Calculated reactions (gas phase, no zero-point energy; reactants and products apart)

ClCC(C=[CH2:2])=[CH2:1] → ClCC1=C[CH2:2][CH2:1]1 (ring closure (ring of 4)): formed C1–C2; barrier 190 ± 2 kJ/mol, ΔE 38 ± 2 kJ/mol

---

C/[C:1](N)=C(/O)[SH:2].S[C][C:3]1=[CH:4]C1 → C[C@@:1](N)(C(O)=[S:2])[C@H:4]1C[C@@H:3]1[C]S (addition): broken S2–H5; formed C1–C4, H5–C3; barrier 23 ± 3 kJ/mol, ΔE -258 ± 3 kJ/mol

---

CS/[CH:2]=C/C(C#N)=[CH2:1] → CS[CH:2]1C=C(C#N)[CH2:1]1 (ring closure (ring of 4)): formed C1–C2; barrier 166 ± 2 kJ/mol, ΔE 48 ± 2 kJ/mol

N#CC(/C=[CH:2]/S[CH3:3])=[CH2:1] → N#C/C(=C/[CH:2]1S[CH2:3]1)[CH3:1] (rearrangement): broken C3–H4; formed C1–H4, C2–C3; barrier 309 ± 2 kJ/mol, ΔE -9 ± 2 kJ/mol

C=C(C#N)/C=[CH:1]/[S:2][CH3:3] → C=C(C#N)C=[CH2:1].[S:2]=[CH2:3] (fragmentation): broken C1–S2, C3–H4; formed C1–H4; barrier 312 ± 9 kJ/mol, ΔE 121 ± 2 kJ/mol

C=C(C#N)/[CH:1]=C/[S:2][CH3:3] → C=C(C#N)[CH:1](C=[S:2])[CH3:3] ([1,3] shift of a group): broken S2–C3; formed C1–C3; barrier 328 ± 9 kJ/mol, ΔE 11 ± 2 kJ/mol

---

N[C@]12CC[C@H](C1)[O:1][C@H:2]2[OH:3] → N[C@]1([CH:2]=[O:3])CC[C@@H]([OH:1])C1 (rearrangement): broken O1–C2, O3–H4; formed O1–H4; barrier 179 ± 3 kJ/mol, ΔE 6 ± 3 kJ/mol

N[C@]12C[CH2:1][C@H:2](C1)[O:3][C@H]2O → NC1(C(O)[OH:3])C[CH:1]=[CH:2]C1 (rearrangement): broken C1–H4, C2–O3; formed O3–H4; barrier 296 ± 3 kJ/mol, ΔE 0 ± 3 kJ/mol

N[C@:1]12CC[C@H](C1)O[C@H:2]2[OH:3] → N[C@@H:1]1CC[C@@H](O[CH:2]=[O:3])C1 (rearrangement): broken C1–C2, O3–H4; formed C1–H4; barrier 357 ± 3 kJ/mol, ΔE -34 ± 3 kJ/mol

O[C@@H]1O[C@@H]2CC[C@@:2]1([NH2:1])[CH2:3]2 → O[C@@H]1O[C@@H]([CH3:3])CC[C:2]1=[NH:1] (rearrangement): broken N1–H4, C2–C3; formed C3–H4; barrier 397 ± 3 kJ/mol, ΔE 19 ± 3 kJ/mol

O[C@@H]1O[C@H]2C[C@:2]1([NH2:1])[CH2:3]C2 → O[C@@H]1O[C@H](C[CH3:3])C[C:2]1=[NH:1] (rearrangement): broken N1–H4, C2–C3; formed C3–H4; barrier 405 ± 3 kJ/mol, ΔE 30 ± 3 kJ/mol